Easiest computed reactions found for C=C=CC#N, by partner (gas phase, electronic energies; relative to the pair in contact; products in contact; ±0.02 eV)

chloride: C=C(Cl)[CH-]C#N, barrier 0.50 eV, ΔE 0.16 eV
nitrite: C=C([CH-]C#N)ON=O, barrier 0.42 eV, ΔE -0.28 eV
cyanide: C#N.C=C=[C-]C#N, barrier 0.24 eV, ΔE 0.02 eV
methanethiolate: C=C=[C-]C#N.CS, barrier 0.22 eV, ΔE 0.18 eV
nitronium: N#CC#CC[N+](=O)O, barrier 0.37 eV, ΔE -1.31 eV
acetate: C#C[CH-]C#N.CC(=O)O, barrier 0.28 eV, ΔE 0.16 eV